Lowest calculated barriers found (gas phase, no zero-point energy; relative to separate molecules; products apart, ions in contact; closed-shell steps only; machine-learned potential)

Reactions of CN1CCC1(Cl)Br

| product | barrier (kJ/mol) | reaction energy (kJ/mol) | kind |
|---|---|---|---|
| CN1CC=C1Br.Cl | 130 ± 2 | 113 ± 2 | loss of hydrogen chloride |
| C=C(Cl)N(C)CBr | 221 ± 2 | -16 ± 2 |  |
| C/N=C(\Cl)CCBr | 223 ± 2 | -63 ± 2 |  |
| BrC1=NCC1.CCl | 333 ± 2 | 78 ± 2 | loss of chloromethane |

* * *

Reactions of OC1C=C(SCl)NP1

| product | barrier (kJ/mol) | reaction energy (kJ/mol) | kind |
|---|---|---|---|
| O/C=C\C(=[NH+]/[PH-])SCl | 145 ± 2 | 108 ± 2 | ring opening |
| N=C(/C=C\PO)SCl | 176 ± 2 | -20 ± 2 |  |
| O[C@@H]1PNC(=S)[C@@H]1Cl | 177 ± 9 | -72 ± 2 | [1,3] shift of a group |
| ClSc1ccp[nH]1.O | 192 ± 2 | -82 ± 2 | loss of water |
| O/C=C\C(=S)NPCl | 230 ± 9 | -131 ± 2 |  |
| [O-]C1CC(SCl)=[NH+]P1 | 230 ± 2 | 150 ± 2 | [1,3] hydrogen shift |
| ClSc1cc[pH]n1.O | 258 ± 3 | 6 ± 2 | loss of water |
| N=C(/C=C(/O)P)SCl | 258 ± 2 | 53 ± 2 |  |
| OC1C=C([SH+]Cl)[N-]P1 | 286 ± 2 | 239 ± 3 | [1,3] hydrogen shift |

* * *

Reactions of C=NC(Br)(CN)CCO

| product | barrier (kJ/mol) | reaction energy (kJ/mol) | kind |
|---|---|---|---|
| NC/C(CCO)=N\CBr | 119 ± 3 | 20 ± 3 | [1,3] shift of a group |
| C/N=C(\Br)CCO.C=N | 218 ± 3 | 76 ± 3 |  |
| NCC1(Br)CCOCN1 | 249 ± 3 | -49 ± 3 |  |
| C=CC(Br)(CN)N=C.O | 300 ± 3 | 58 ± 3 | loss of water |
| C=[NH+]/C(=C\N)CCO.[Br-] | 308 ± 3 | 1 ± 3 | loss of bromide |
| NC/C(=C\CO)NCBr | 311 ± 3 | 5 ± 3 |  |

* * *

Reactions of C[C@@H]1C[C@](C)(Cl)[C@H]1O

| product | barrier (kJ/mol) | reaction energy (kJ/mol) | kind |
|---|---|---|---|
| CC1=C(O)C(C)C1.Cl | 237 ± 2 | 88 ± 2 | loss of hydrogen chloride |
| CC1=C[C@@H](C)[C@@H]1O.Cl | 245 ± 2 | 105 ± 2 | loss of hydrogen chloride |
| C/C=C\O.C=C(C)Cl | 273 ± 9 | 99 ± 2 | retro-[2+2] cycloaddition |
| CCCC(C)(Cl)C=O | 327 ± 2 | -33 ± 2 |  |
| CC1=CC(C)(Cl)C1.O | 329 ± 2 | 71 ± 2 | loss of water |
| C[C@H](Cl)C[C@@H](C)C=O | 332 ± 2 | -38 ± 2 |  |

* * *

Reactions of C=C1NC(OC)CN1Cl

| product | barrier (kJ/mol) | reaction energy (kJ/mol) | kind |
|---|---|---|---|
| COC1CN=C(CCl)N1 | 164 ± 9 | -153 ± 3 | [1,3] shift of a group |
| C=C1N=CC(OC)N1.Cl | 170 ± 9 | -62 ± 3 | loss of hydrogen chloride |
| C=C1N=CCN1Cl.CO | 231 ± 3 | 64 ± 3 | loss of methanol |
| COC1CN(Cl)C(C)=N1 | 263 ± 3 | -48 ± 3 | [1,3] hydrogen shift |
| C=C=NC(CNCl)OC | 278 ± 3 | 88 ± 3 |  |
| C=C(N)N(Cl)/C=C/OC | 334 ± 9 | 77 ± 3 |  |
| CO/C=C/N(Cl)C(C)=N | 339 ± 9 | 41 ± 3 |  |
| C=C(/N=C/OC)N(C)Cl | 481 ± 3 | 26 ± 3 |  |

* * *

Reactions of C[C@@H]1C[C@](O)(CF)[C@H]1N

| product | barrier (kJ/mol) | reaction energy (kJ/mol) | kind |
|---|---|---|---|
| CC1=CC(O)(CF)C1.N | 313 ± 3 | 86 ± 3 | loss of ammonia |
| C[C@@H]1C=C(CF)[C@H]1N.O | 326 ± 3 | 96 ± 3 | loss of water |
| C[C@@H]1C/C(=C\F)[C@H]1N.O | 327 ± 3 | 84 ± 3 | loss of water |

* * *

Reactions of C=C=C(F)NN.CN1OC1(N)F

| product | barrier (kJ/mol) | reaction energy (kJ/mol) | kind |
|---|---|---|---|
| CN1C/C(=C(\F)NN)OC1(N)F | 117 ± 10 | -354 ± 4 |  |
| C=C[C@@](F)(NN)N[C@@]1(F)ON1C | 145 ± 4 | -154 ± 4 | addition |
| CN1OC1(F)[NH2+]C/[C-]=C(\F)NN | 188 ± 4 | 165 ± 4 | addition |
| C/C(NC1(F)ON1C)=C(/F)NN | 203 ± 4 | -154 ± 4 | addition |

* * *

Reactions of CC(=C=S)C1=C(N)CC1

| product | barrier (kJ/mol) | reaction energy (kJ/mol) | kind |
|---|---|---|---|
| CC1=C([S-])[NH2+]C2=C1CC2 | 101 ± 3 | 91 ± 3 | ring closure (ring of 5) |
| C/C(C=S)=C1\CCC1=N | 129 ± 3 | -34 ± 3 | [1,5] hydrogen shift |
| C=C(N)C(=C)C(C)=C=S | 151 ± 3 | -13 ± 3 | ring opening |
| CCC(=C=N)C(C)=C=S | 387 ± 3 | 11 ± 3 |  |